Calculated reaction path (gas phase, electronic energies; from a machine-learned potential, ±0.06 eV)

CCC(C)(P)CC=S → CC[C@@]1(C)C[C@@H](S)P1

21
reactant, positions in Å
C 1.546 0.217 1.732
C 1.099 0.850 0.422
C -0.183 0.302 -0.225
C -0.455 1.128 -1.486
P -1.716 0.447 0.841
C 0.022 -1.181 -0.589
C -1.177 -1.869 -1.162
S -1.775 -3.274 -0.632
H 0.800 0.348 2.514
H 2.469 0.684 2.072
H 1.742 -0.849 1.627
H 0.960 1.923 0.574
H 1.902 0.747 -0.317
H -0.577 2.183 -1.232
H -1.359 0.810 -2.004
H 0.386 1.045 -2.177
H -1.289 -0.347 1.929
H -1.374 1.669 1.467
H 0.820 -1.223 -1.342
H 0.354 -1.751 0.277
H -1.658 -1.380 -2.006

21
transition state, 1.87 eV above the reactant
C 1.426 0.093 1.807
C 1.089 0.880 0.549
C -0.151 0.406 -0.221
C -0.385 1.354 -1.408
P -1.724 0.436 0.789
C 0.120 -1.019 -0.830
C -1.110 -1.765 -1.172
S -1.896 -2.642 0.038
H 0.570 0.044 2.480
H 2.247 0.566 2.345
H 1.732 -0.928 1.579
H 0.937 1.931 0.810
H 1.942 0.855 -0.138
H -0.619 2.364 -1.072
H -1.207 1.010 -2.034
H 0.525 1.399 -2.017
H -1.575 -1.757 1.066
H -1.250 1.437 1.682
H 0.745 -0.869 -1.713
H 0.693 -1.599 -0.109
H -1.572 -1.720 -2.147

21
product, -0.28 eV relative to the reactant
C 1.488 0.258 1.905
C 1.265 0.962 0.574
C 0.072 0.487 -0.249
C -0.094 1.376 -1.474
P -1.566 0.191 0.660
C 0.076 -1.009 -0.653
C -1.444 -1.235 -0.554
S -2.052 -2.861 -0.087
H 0.642 0.402 2.575
H 2.377 0.653 2.395
H 1.637 -0.814 1.778
H 1.154 2.035 0.752
H 2.157 0.848 -0.051
H -0.314 2.403 -1.183
H -0.898 1.030 -2.123
H 0.832 1.383 -2.056
H -1.547 -2.858 1.153
H -2.412 1.069 -0.059
H 0.522 -1.223 -1.626
H 0.581 -1.617 0.098
H -1.942 -0.999 -1.492

Changing bonds at start, saddle and product (Å; atoms numbered as listed): P5-H17 1.41, 2.22, 3.09; P5-C7 3.11, 3.01, 1.88; S8-H17 3.92, 1.39, 1.34